Isomers by computed energy, kcal/mol (electronic energies, gas phase; best shapes found; from a machine-learned potential)

C/C(=C\C(N)=S)CCC1CC1 < C/C(=C/C(=N)S)CCC1CC1 < C/C(=C\C(=N)S)CCC1CC1 < C=CCCCC(C)=C=C(N)S < CC(=C=C(N)S)CCC1CC1 < CC(=C=C([NH3+])[S-])CCC1CC1
0.0, 9.4 ± 0.8, 10.5 ± 0.8, 23.7 ± 0.8, 29.1 ± 0.8, 49.7 ± 0.8

CC1CCN=C1C(C)(C)F < CC(C)(F)C1=NCC1(C)C < C=C(C)/C(=N\C)C(C)(C)F < C=NC(=C(C)C)C(C)(C)F
0.0, 21.5 ± 0.7, 22.4 ± 0.7, 25.6 ± 0.7

CC(C)COC=O < C[C@@H]1CO[C@@H](O)C1 < C=C(C)CC(O)O < CC(CO)CC=O < CC(/C=C\O)CO
0.0, 5.7 ± 0.3, 11.9 ± 0.3, 12.5 ± 0.3, 18.5 ± 0.3

C=C([O-])C(C)C < CC(C)/C=C\[O-] < CC(C)=C(C)[O-] < C[C@@H]1C[C@]1(C)[O-] < C=C(O)[C-](C)C < [CH2-]C(C)C(C)=O < [CH-]=C(O)C(C)C < [CH2-][C@@]1(O)C[C@@H]1C
0.0, 3.7 ± 0.3, 4.0 ± 0.2, 26.5 ± 0.2, 32.3 ± 0.2, 35.5 ± 0.3, 41.5 ± 0.2, 55.5 ± 0.3